Calculated reaction energies (gas phase, no zero-point energy; products apart; closed-shell steps only; from a machine-learned potential, ±0.02 eV)

Reactant: C=CSC=C=CF
Product: C#CC(F)CC=S
Reaction energy: -0.10 eV

Reactant: CSC(Br)=C=S
Product: CSC#CSBr
Reaction energy: +0.33 eV

Reactant: CSC(Br)=C=S
Product: C=[S+]/C(Br)=C/[S-]
Reaction energy: +1.02 eV

Reactant: CSC(Br)=C=S
Product: CSC1=C(Br)S1
Reaction energy: +1.16 eV

Reactant: CSC(Br)=C=S
Product: C=S.SC#CBr
Reaction energy: +2.01 eV

Reactant: CSC(Br)=C=S
Product: CC(=S)C(=S)Br
Reaction energy: -0.41 eV

Reactant: C[SiH2][C@H]1[C@H](C)N[C@H]1F
Product: C[SiH2][C@@H]1C=N[C@H]1C.F
Reaction energy: +0.65 eV

Reactant: C[SiH2][C@H]1[C@H](C)N[C@H]1F
Product: C/C=C/[SiH2]C.N=CF
Reaction energy: +0.48 eV

Reactant: CC(C)C(N)/C=C(\Br)C(=N)F
Product: CC(C)C(N)/C=C(\Br)C#N.F
Reaction energy: +0.25 eV

Reactant: CC(C)C(N)/C=C(\Br)C(=N)F
Product: C=C(Br)C(=N)F.CC(C)C=N
Reaction energy: +1.00 eV

Reactant: CC(C)C(N)/C=C(\Br)C(=N)F
Product: CC(C)[C@H](N)C[C@@]1(Br)N=C1F
Reaction energy: +1.42 eV

Reactant: CC(C)C(N)/C=C(\Br)C(=N)F
Product: CC(C)C(N)/C=C\Br.N#CF
Reaction energy: +1.62 eV

Reactant: CC(C)C(N)/C=C(\Br)C(=N)F
Product: CCC.N=C/C=C(\Br)C(=N)F
Reaction energy: +0.82 eV